Computed activation energies (gas phase, no zero-point energy; relative to separate molecules; closed-shell steps only)

# CN(C)C.C[Si](C)(Cl)CC#N
- C.CN(C)C[Si](C)(Cl)CC#N: Ea = 84.9 ± 0.8 kcal/mol

# COC[Si](C)(C)Cl.P
- COC.C[Si](C)(P)Cl: Ea = 76.0 ± 0.6 kcal/mol
- COP.C[Si](C)(C)Cl: Ea = 82.8 ± 2.1 kcal/mol
- C.C[Si](C)(Cl)COP: Ea = 82.8 ± 2.1 kcal/mol

# C#N.CS(=O)C[Si](C)(C)Cl
- C[S+]([CH-][Si](C)(C)Cl)OC=N: Ea = 49.4 ± 0.7 kcal/mol  (addition)
- [CH2-][S+](C[Si](C)(C)Cl)OC=N: Ea = 55.1 ± 0.7 kcal/mol  (addition)
- C/C=N\[Si](C)(Cl)CS(C)=O: Ea = 64.1 ± 0.7 kcal/mol